Computed reactions and their energies (electronic energies, gas phase; relative to separate molecules; ±0.5 kcal/mol)

Br.N#CCC1CS1
- N=C(Br)CC1CS1: reaction energy -5.8 kcal/mol  (addition)
- Br/N=C\CC1CS1: reaction energy 17.0 kcal/mol  (addition)

* * *

Br.FC(F)(F)OC1CS1
- FC(F)(F)OC(Br)CS: reaction energy -18.5 kcal/mol

* * *

Br.FCC1CS1
- FCC(S)CBr: reaction energy -18.1 kcal/mol